Calculated reactions, lowest barriers found (gas phase, electronic energies; relative to separate molecules; products apart, ions in contact; closed-shell steps only; machine-learned potential)

NC1(C=O)CCCO1
→ N=C(C=O)CCCO: ΔE = 9 ± 1 kcal/mol, barrier 53 ± 1 kcal/mol
→ N/C(=C/O)CCC=O: ΔE = 10 ± 1 kcal/mol, barrier 56 ± 1 kcal/mol
→ N.O=CC1=CCCO1: ΔE = 18 ± 1 kcal/mol, barrier 66 ± 1 kcal/mol  (loss of ammonia)
→ N=C1CCCO1.[C-]#[O+].[H][H]: ΔE = 22 ± 1 kcal/mol, barrier 70 ± 1 kcal/mol
→ C=CCC(N)(O)C=O: ΔE = 7 ± 1 kcal/mol, barrier 87 ± 1 kcal/mol
→ CCCOC(=N)C=O: ΔE = 7 ± 1 kcal/mol, barrier 97 ± 1 kcal/mol

OCC1=NCCOC1(F)Br
→ F[C@]1(Br)OCCN[C@]12CO2: ΔE = 19 ± 1 kcal/mol, barrier 52 ± 1 kcal/mol
→ O=C(F)/C(CO)=N\CCBr: ΔE = -7 ± 1 kcal/mol, barrier 62 ± 1 kcal/mol
→ F.OCC1=C(Br)OCC=N1: ΔE = 18 ± 1 kcal/mol, barrier 63 ± 1 kcal/mol  (loss of hydrogen fluoride)
→ C/C=N/C(Br)(CO)C(=O)F: ΔE = -11 ± 1 kcal/mol, barrier 69 ± 1 kcal/mol
→ C=C/N=C(/CO)C(O)(F)Br: ΔE = 13 ± 1 kcal/mol, barrier 76 ± 1 kcal/mol
→ O=C(Br)/C(CO)=N\CCF: ΔE = 3 ± 1 kcal/mol, barrier 77 ± 1 kcal/mol
→ C=O.FC1(Br)C=NCCO1: ΔE = 24 ± 1 kcal/mol, barrier 102 ± 1 kcal/mol  (loss of formaldehyde)

NC(=C=CCl)N=C=CO
→ NC(/C=C\Cl)=[N+]=C=C[O-]: ΔE = -14 ± 1 kcal/mol, barrier 23 ± 1 kcal/mol  ([1,6] hydrogen shift)
→ NC(=C=CCl)/N=C/C=O: ΔE = -24 ± 1 kcal/mol, barrier 46 ± 1 kcal/mol  ([1,3] hydrogen shift)

C=C(N)SCF.N#CN(Br)CF
→ N=C(CC(=N)N(Br)CF)SCF: ΔE = -28 ± 1 kcal/mol, barrier 17 ± 1 kcal/mol  (addition)
→ Br.N=C(CN=C=NCF)SCF: ΔE = -26 ± 1 kcal/mol, barrier 22 ± 2 kcal/mol
→ N#C[N-]CF.[NH2+]=C(CBr)SCF: ΔE = 15 ± 2 kcal/mol, barrier 25 ± 2 kcal/mol  (halogen transfer)
→ C=C(NC(=N)N(Br)CF)SCF: ΔE = -23 ± 1 kcal/mol, barrier 51 ± 1 kcal/mol  (addition)

CNCCCCOC
→ CN1CCCC1.CO: ΔE = 2 ± 1 kcal/mol, barrier 75 ± 1 kcal/mol  (loss of methanol)
→ C=CCOC.CNC: ΔE = 26 ± 1 kcal/mol, barrier 83 ± 2 kcal/mol  (loss of dimethylamine)
→ C=O.CCCCNC: ΔE = 9 ± 1 kcal/mol, barrier 89 ± 2 kcal/mol  (loss of formaldehyde)
→ C.CNC1CCCO1: ΔE = -7 ± 1 kcal/mol, barrier 100 ± 1 kcal/mol  (loss of methane)

CC(=O)NC=S.CC1NSSS1
→ CC(N)=O.CC1SSSN1C=S: ΔE = 0 ± 1 kcal/mol, barrier 52 ± 1 kcal/mol
→ CC(=O)N[C@H](S)[C@@]1(C)NSSS1: ΔE = -16 ± 1 kcal/mol, barrier 69 ± 1 kcal/mol  (addition)
→ C.CC1SSSN1C(=O)NC=S: ΔE = -5 ± 1 kcal/mol, barrier 88 ± 1 kcal/mol

C/C(F)=C1\CCOC1
→ C=C=C1CCOC1.F: ΔE = 28 ± 1 kcal/mol, barrier 71 ± 1 kcal/mol  (loss of hydrogen fluoride)
→ C=C1CCOC1(C)F: ΔE = -10 ± 1 kcal/mol, barrier 73 ± 2 kcal/mol  ([1,3] shift of a group)
→ C=C(CC=O)C(C)F: ΔE = -1 ± 1 kcal/mol, barrier 74 ± 2 kcal/mol
→ C[C@@]1(F)[C@H]2CCO[C@H]21: ΔE = 12 ± 1 kcal/mol, barrier 77 ± 1 kcal/mol
→ C=C/C(CO)=C(\C)F: ΔE = 7 ± 1 kcal/mol, barrier 81 ± 1 kcal/mol
→ C=C(F)C(=C)COC: ΔE = 19 ± 1 kcal/mol, barrier 88 ± 2 kcal/mol

C[C@H](S[SiH3])[C@@H](Cl)[C@H](O)SN
→ C[C@H](S[SiH3])[C@@H](Cl)C=O.NS: ΔE = 20 ± 1 kcal/mol, barrier 52 ± 1 kcal/mol
→ CC(/C=C(/O)SN)S[SiH3].Cl: ΔE = 12 ± 1 kcal/mol, barrier 63 ± 1 kcal/mol  (loss of hydrogen chloride)
→ C=C[C@@H](Cl)[C@H](O)SN.[SiH3]S: ΔE = 23 ± 1 kcal/mol, barrier 71 ± 1 kcal/mol
→ C[C@H](S[SiH3])[C@H](O)[C@@H](Cl)SN: ΔE = 1 ± 1 kcal/mol, barrier 77 ± 1 kcal/mol
→ CC(CCl)S[SiH3].NSC=O: ΔE = 8 ± 1 kcal/mol, barrier 86 ± 1 kcal/mol